Partners for CC(=O)OC1C=CCC1: lowest computed barriers found (electronic energies, gas phase; reactants and products apart; from a machine-learned potential)

phosphaethene: CPC1C=C(OC(C)=O)CC1, barrier 20.2 ± 0.8 kcal/mol, ΔE -28.1 ± 0.8 kcal/mol
water: CC(=O)O.OC1C=CCC1, barrier 45.8 ± 0.4 kcal/mol, ΔE 3.1 ± 0.4 kcal/mol
hydrogen sulfide: C[C@@](O)(S)O[C@@H]1C=CCC1, barrier 35.9 ± 0.7 kcal/mol, ΔE 7.8 ± 0.7 kcal/mol
methylamine: CNC(C)=O.OC1C=CCC1, barrier 37.9 ± 0.8 kcal/mol, ΔE -1.9 ± 0.8 kcal/mol
1,3-butadiene: C=C[C@@H](C)[C@H]1C=C(OC(C)=O)CC1, barrier 39.8 ± 0.5 kcal/mol, ΔE -19.6 ± 0.5 kcal/mol
methyl vinyl ether: COCCC1C=C(OC(C)=O)CC1, barrier 42.6 ± 0.6 kcal/mol, ΔE -18.5 ± 0.5 kcal/mol
hydrogen chloride: C[C@@](O)(Cl)O[C@H]1C=CCC1, barrier 19.7 ± 0.7 kcal/mol, ΔE 5.6 ± 0.7 kcal/mol
formic acid: CC(=O)O[C@@H]1CC[C@H](OC=O)C1, barrier 32.4 ± 0.5 kcal/mol, ΔE -15.6 ± 0.5 kcal/mol
hydrogen cyanide: CC(=O)O[C@@H]1CC=C[C@H]1C=N, barrier 37.0 ± 0.8 kcal/mol, ΔE -9.0 ± 0.8 kcal/mol
dimethylamine: CN(C)[C@@](C)(O)O[C@H]1C=CCC1, barrier 35.1 ± 0.8 kcal/mol, ΔE 1.7 ± 0.8 kcal/mol